Lowest calculated barriers found (electronic energies, gas phase; products in contact; closed-shell steps only)

reactant: CC[N+](C)(C)CC1CC1
product: CCN(C)C.[CH2+]C1CC1
barrier: 252 ± 3 kJ/mol
reaction energy: 244 ± 3 kJ/mol

reactant: CC[N+](C)(C)CC1CC1
product: C/C=C/C[N+](C)(C)CC
barrier: 281 ± 9 kJ/mol
reaction energy: -36 ± 3 kJ/mol

reactant: CC[N+](C)(C)CC1CC1
product: C=CCC[N+](C)(C)CC
barrier: 295 ± 3 kJ/mol
reaction energy: -15 ± 3 kJ/mol

reactant: CC[N+](C)(C)CCC#N
product: CC[N+]#CCCN(C)C
barrier: 265 ± 3 kJ/mol
reaction energy: 68 ± 3 kJ/mol

reactant: CC[N+](C)(C)CCC#N
product: CC[N+](C)(C)CC=C=N
barrier: 355 ± 3 kJ/mol
reaction energy: 65 ± 3 kJ/mol

reactant: CC[N+](C)(C)CCC#N
product: CC1C(=N)CC[N+]1(C)C
barrier: 382 ± 3 kJ/mol
reaction energy: -35 ± 3 kJ/mol

reactant: CC[N+](C)(C)CCC#N
product: CC[N+]1(C)CCC(=N)C1
barrier: 383 ± 3 kJ/mol
reaction energy: -22 ± 3 kJ/mol

reactant: CC[N+](C)(C)CB(O)O
product: CC[OH+]B(O)CN(C)C
barrier: 314 ± 3 kJ/mol
reaction energy: 200 ± 3 kJ/mol

reactant: CC[N+](C)(C)CB(O)O
product: CCN(C)CB(O)[OH+]C
barrier: 347 ± 3 kJ/mol
reaction energy: 250 ± 3 kJ/mol

reactant: CC[N+](C)(C)CB(O)O
product: C[N+](C)(C)CCB(O)O
barrier: 365 ± 3 kJ/mol
reaction energy: -1 ± 3 kJ/mol

reactant: CC[N+](C)(C)CN(C)C
product: CCN(C)C[N+](C)(C)C
barrier: 242 ± 3 kJ/mol
reaction energy: 0 ± 3 kJ/mol

reactant: CC[N+](C)(C)CN(C)C
product: CC.CN(C)C=[N+](C)C
barrier: 334 ± 3 kJ/mol
reaction energy: -11 ± 3 kJ/mol

reactant: CC[N+](C)(C)CN(C)C
product: C.C=[N+](CC)CN(C)C
barrier: 371 ± 9 kJ/mol
reaction energy: 59 ± 3 kJ/mol

reactant: CC[N+](C)(C)CC#N
product: C=C=N.CC=[N+](C)C
barrier: 253 ± 2 kJ/mol
reaction energy: 103 ± 2 kJ/mol

reactant: CC[N+](C)(C)CC#N
product: [C-]#[N+]C[N+](C)(C)CC
barrier: 262 ± 2 kJ/mol
reaction energy: 90 ± 2 kJ/mol

reactant: CC[N+](C)(C)CC#N
product: CC[N+]#CCN(C)C
barrier: 276 ± 2 kJ/mol
reaction energy: 66 ± 2 kJ/mol

reactant: CC[N+](C)(C)CC#N
product: C=C.C[NH+](C)CC#N
barrier: 279 ± 2 kJ/mol
reaction energy: 81 ± 2 kJ/mol

reactant: CC[N+](C)(C)CC#N
product: CCN(C)CC#[N+]C
barrier: 353 ± 2 kJ/mol
reaction energy: 80 ± 2 kJ/mol

reactant: CC[N+](C)(C)CCl
product: C=[N+](C)C.CCCl
barrier: 271 ± 2 kJ/mol
reaction energy: 31 ± 2 kJ/mol

reactant: CC[N+](C)(C)CCl
product: C=C.C[NH+](C)CCl
barrier: 290 ± 2 kJ/mol
reaction energy: 81 ± 2 kJ/mol

reactant: CC[N+](C)(C)CCl
product: C=[N+](C)CC.CCl
barrier: 310 ± 2 kJ/mol
reaction energy: 28 ± 2 kJ/mol

reactant: CC[N+](C)(C)CCl
product: CC=[N+](C)C.CCl
barrier: 319 ± 9 kJ/mol
reaction energy: 5 ± 2 kJ/mol

reactant: CC[N+](C)(C)CCl
product: CC.C[N+](C)=CCl
barrier: 336 ± 2 kJ/mol
reaction energy: 70 ± 2 kJ/mol